[1,2] hydrogen shift: 10 computed examples (gas phase, no zero-point energy; closed-shell steps only; ±2 kJ/mol)

barrier, reaction energy in kJ/mol
COC1(C)C=CCN1C → COC1(C)C=C[CH-][NH+]1C: 298, +186
C[C@H]1CC=N[C@@]1(C)C1=NC1 → C[C@H]1C[C]N[C@@]1(C)C1=NC1: 335, +142
C/C(=C\OC(C)[SiH3])CN → C[C@@H]([C]O[C@H](C)[SiH3])CN: 264, +179
CC1C/C(=C\Br)N1C → [CH2-][NH+]1/C(=C/Br)CC1C: 361, +275
NC1N=COC1=O → Nc1[nH+]coc1[O-]: 272, +73
CCCC1=CNO1 → CCCC1[C]NO1: 248, +117
CC1=NC(O)SC1=S → Cc1[nH+]c(O)sc1[S-]: 244, +46
C=NN(C=O)CN → [CH]NN(C=O)CN: 364, +181
CN/C=C(\Cl)NC → CN[C]C(Cl)NC: 243, +111
C=C(C)OC#CNCC → C=C(C)O[C]/C=N\CC: 307, +96